Computed activation energies (electronic energies, gas phase; relative to separate molecules)

reaction, barrier (kcal/mol)
ClCC1CS1.F >> FC(CS)CCl  47.5 ± 0.4
[C-]#[N+]C/C(C)=C\N >> C=C(C)C=N.[C-]#[NH+]  33.0 ± 0.6
C#CC(O)(F)CC=C >> C#CC(=O)F.C=CC  42.5 ± 0.6
C#CC(O)(F)CC=C >> C#CC(=O)CC=C.F  43.3 ± 0.6
C#CC(O)(F)CC=C >> C=CCC(F)=C=CO  70.5 ± 0.6
C#CC(O)(F)CC=C >> C#C/C(F)=C\C=C.O  76.0 ± 0.6
FC(F)C1CS1.N >> NCC(S)C(F)F  50.5 ± 0.5
FC(F)C1CS1.N >> F.N[C@H](F)[C@@H]1CS1  66.8 ± 0.5
C1CS1.O >> OCCS  50.7 ± 0.3
C1CS1.O >> CCSO  79.7 ± 2.0
CC#C[C@]1(C)C[C@H](N)S1 >> CC#CC(C)(S)CC=N  33.8 ± 0.6